Isomers, calculated energies in kcal/mol (electronic energies, gas phase; best shapes found)

isomer,energy
C[C@@H]1[C@H]([C@H]2CO2)N=C[C@@H]1Br,0.0
N=C[C@@H](Br)C/C=C/[C@H]1CO1,13.9 ± 0.7
C=C[C@@H](N/C=C/Br)[C@H]1CO1,25.4 ± 0.7

isomer,energy
CNC1(C)C=C(C)CN1,0.0
C/N=C(C)/C=C(/C)CN,7.4 ± 0.6
C[C@@H]1CN[C@]2(C)[C@H]1N2C,11.2 ± 0.6

isomer,energy
CC(=O)OC(C=N)C/C=C/Br,0.0
C=CC(Br)/N=C/COC(C)=O,2.4 ± 0.8
C=CC(Br)N/C=C/OC(C)=O,5.6 ± 0.8

isomer,energy
C/C=C\N=C\C(=O)CC,0.0
C=C/C=N\C=C(/O)CC,6.2 ± 0.7
C/C=C\N=C=C(O)CC,28.1 ± 0.6

isomer,energy
CC=C=C(C=O)COC(C)=O,0.0
CC#C[C@@]1(C=O)CO[C@H](C)O1,22.6 ± 0.5
C=C=C1[C@@H](O)[C@@]12CO[C@H](C)O2,52.8 ± 0.5

isomer,energy
C[C@@H]1CC=N[C@@H]1Cc1ccccc1,0.0
N=CCC/C=C/Cc1ccccc1,16.7 ± 0.9
C=CNC(C=C)Cc1ccccc1,23.7 ± 0.9